Easiest reactions found, calculated (electronic energies, gas phase; from a machine-learned potential, ±1.8 kJ/mol)

reaction, reaction energy, barrier (kJ/mol)
C/C(C#N)=C/N>>CC(=C=N)C=N  112  223
C/C(C#N)=C/N>>CC(C#N)C=N  28  287